Calculated barriers (electronic energies, gas phase; relative to the pair in contact; machine-learned potential, ±0.6 kcal/mol)

reaction, barrier (kcal/mol)
N#COC(F)(F)F.[C-]#N -> [C-]#[N+]C#N.[O-]C(F)(F)F | 1.1
N#COC(F)(F)F.[C-]#N -> N#CC([O-])(F)F.N#CF | 37.3
N#CCCl.[C-]#N -> C#N.N#C[CH-]Cl | 10.3
N#CCCl.[C-]#N -> N#CCC#N.[Cl-] | 11.0
N#CCCl.[C-]#N -> N#C/N=[C-]\CCl | 42.6
CC(=O)OC#N.[C-]#N -> N#C[O-].[C-]#[N+]C(C)=O | 2.0
CC(=O)OC#N.[C-]#N -> C#N.C=C([O-])OC#N | 5.0
CC(=O)OC#N.[C-]#N -> C[C-](OC#N)OC#N | 54.7